[1,3] hydrogen shift, calculated (gas phase, electronic energies; closed-shell steps only; machine-learned potential)

barrier, reaction energy in eV
- C=C(N)[SiH](C)C1CC1 → [CH-]=C([NH3+])[SiH](C)C1CC1: 3.10 ± 0.02, 2.83 ± 0.02
- CC(=O)C(C)(C)NCS → CC(=O)C(C)(C)[NH2+]C[S-]: 1.39 ± 0.03, 0.98 ± 0.03
- C=C(O)CC(C)C#N → CC(=O)CC(C)C#N: 2.55 ± 0.03, -0.48 ± 0.02
- C[C@@]1(CF)CS[C@H](Cl)C1=O → CC1(CF)CSC(Cl)=C1O: 3.35 ± 0.03, 0.36 ± 0.03
- CC(C)N=C=CS → CC(C)/N=C\C=S: 2.54 ± 0.09, -0.21 ± 0.02
- CC#CC(CC)NC(=O)N=O → CC#CC(CC)/N=C(\[O-])[NH+]=O: 1.97 ± 0.09, 1.34 ± 0.09
- N/C(CBr)=N/OCN=C1CC1 → N=C(CBr)NOCN=C1CC1: 2.35 ± 0.03, 0.38 ± 0.03
- C/C=C(N)\N=C(\C)Cl → C=C(Cl)N/C(N)=C\C: 3.08 ± 0.02, 0.38 ± 0.02
- COC[SH+]C[SiH3] → C[OH+]CSC[SiH3]: 0.95 ± 0.02, 0.13 ± 0.02
- CNC(C)(C)[SiH3] → C[NH2+]C(C)(C)[SiH2-]: 2.21 ± 0.02, 1.71 ± 0.02